Easiest reactions found, calculated (gas phase, electronic energies; reactants and products apart; closed-shell steps only; machine-learned potential)

From CNCC(=N)C=C=C=O

| product | barrier (kcal/mol) | reaction energy (kcal/mol) |
|---|---|---|
| C=[NH+]C/C(N)=C\C#C[O-] | 43 ± 2 | 28 ± 2 |
| C#CC=O.CNCC#N | 52 ± 1 | 16 ± 1 |
| CN1CC(=N)C=CC1=O | 56 ± 1 | -52 ± 1 |


From C=NC(=C=CC)CF

| product | barrier (kcal/mol) | reaction energy (kcal/mol) |
|---|---|---|
| C/C=C1\CN=C1CF | 31 ± 1 | -11 ± 1 |
| C/C=C1/CN=C1CF | 31 ± 1 | -11 ± 1 |
| CC#C/C(CF)=N\C | 40 ± 1 | -5 ± 1 |
| C#N.CCC#CCF | 46 ± 1 | 4 ± 1 |
| C/N=C(/CF)C1=CC1 | 59 ± 1 | 19 ± 1 |
| C=NC(=C)C#CC.F | 64 ± 1 | 6 ± 1 |
| C#C/C(CF)=N\CC | 74 ± 1 | -1 ± 1 |


From C=C(NC)NC.CNC1OCO1

| product | barrier (kcal/mol) | reaction energy (kcal/mol) |
|---|---|---|
| CNC(CN(C)C1OCO1)NC | 87 ± 1 | -7 ± 1 |


From C[C@]12C=CN[C@@]1(Cl)C2

| product | barrier (kcal/mol) | reaction energy (kcal/mol) |
|---|---|---|
| CC1=C[CH-][NH+]=C(Cl)C1 | 13 ± 1 | 9 ± 1 |
| C=C1NC=CC1(C)Cl | 24 ± 1 | -12 ± 1 |


From C=CN(CS)C(=C=O)OCC

| product | barrier (kcal/mol) | reaction energy (kcal/mol) |
|---|---|---|
| C/C=[N+](\C[S-])C(=C=O)OCC | 27 ± 1 | 20 ± 1 |
| C=C[N+]1=C(OCC)C([O-])SC1 | 28 ± 1 | -7 ± 1 |
| C/C=[N+](/C[S-])C(=C=O)OCC | 44 ± 1 | 23 ± 1 |


From C#CC1(OC#N)CC1

| product | barrier (kcal/mol) | reaction energy (kcal/mol) |
|---|---|---|
| O=C=NC=C=C1CC1 | 27 ± 1 | -19 ± 1 |
| C#CC1=CC1.N=C=O | 44 ± 1 | 12 ± 1 |